[1,3] hydrogen shift: 25 computed examples (electronic energies, gas phase; closed-shell steps only; ±0.6 kcal/mol)

(barrier; kcal/mol)
CC(=O)CC(=S)OCCN → C/C(O)=C\C(=S)OCCN: 59
CC(=S)OC[N+](=O)[O-] → CC(=S)O/C=[N+](\[O-])O: 66
O=C1CC(=S)OCO1 → O=C1C=C(S)OCO1: 53
NC(=O)COC(=S)CC(F)(F)F → NC(=O)/C=[O+]\C([S-])CC(F)(F)F: 76
O=C=C=C1C=COC1 → O=C=Cc1ccoc1: 62
C=CCCOC(=S)CF → C=CCCO/C(S)=C\F: 63
CO/C=C(/N)SC → COCC(=N)SC: 56
C=C(SC(C)=N)C(C)Br → C=C(N)SC(=C)C(C)Br: 67
COC(=S)CC(C)(C)C → CO/C(S)=C/C(C)(C)C: 67
O=CCC(=S)OCCl → O=C/C=C(\S)OCCl: 56
CNC(S)CC#CCl → C[NH2+]C([S-])CC#CCl: 30
COC(=O)CC(=S)OCF → CO/C(O)=C\C(=S)OCF: 64
CCCOC(=S)CS → CCCO/C(S)=C\S: 60
C/N=N/C(N)(S)C(C)C → C/N=N/C([NH3+])([S-])C(C)C: 28
CC(=S)OCN → C=C(S)OCN: 63
C#CCCC(=S)OCc1cccs1 → C#CC/C=C(/S)OCc1cccs1: 62
NC(=O)OC(Cl)CBr → N=C(O)OC(Cl)CBr: 54
COC(=S)CC=O → COC(=S)/C=C/O: 60
CC(=S)OCC(N)=O → CC(=S)O/C=C(\N)O: 67
O=C(O)CCC(=S)OC[N+](=O)[O-] → O=C(O)CCC(=S)O/C=[N+](\[O-])O: 67
COC(=O)CC(=S)OCSC → COC(=O)/C=C(\S)OCSC: 57
C#CCCOC(C)=S → C#CCCOC(=C)S: 65
Cc1ncns1 → C=C1NC=NS1: 79
N#CCOC(=S)CC=O → N#CCOC(=S)/C=C/O: 61
CCCC(=S)OCC → CC/C=C(/S)OCC: 62